Calculated reactions (gas phase, no zero-point energy; closed-shell steps only; from a machine-learned potential)

product, barrier (eV)

Reactions of C[C@@H]1C=C(P)S[C@H]1CF
CC(/C=C/F)CC(P)=S	3.02 ± 0.09
Reactions of CC(O)C/C(=C/S)N=N
CC(O)C/C(C=S)=N/N	0.39 ± 0.03
C[C@@H]1C/C(=N\N)[C@H](S)O1	2.49 ± 0.09
C[C@@H]1C/C(=N\N)[C@@H](S)O1	2.58 ± 0.09